Lowest calculated barriers found (gas phase, no zero-point energy; products apart; from a machine-learned potential, ±0.4 kcal/mol)

{
  "reactant": "C=C(N)OCO",
  "reactions_kcal_mol": [
    {
      "product": "C=O.CC(N)=O",
      "barrier": 22.6,
      "reaction_energy": -8.4,
      "type": "loss of formaldehyde"
    },
    {
      "product": "CC(=N)OCO",
      "barrier": 60.1,
      "reaction_energy": -15.5,
      "type": "[1,3] hydrogen shift"
    },
    {
      "product": "C=C(N)O.C=O",
      "barrier": 71.1,
      "reaction_energy": 15.3,
      "type": "loss of formaldehyde"
    },
    {
      "product": "C=C(N)OC=O.[H][H]",
      "barrier": 90.8,
      "reaction_energy": 15.0,
      "type": "loss of hydrogen"
    }
  ]
}